Computed reactions, easiest found (gas phase, electronic energies; closed-shell steps only; from a machine-learned potential, ±1.6 kJ/mol)

reaction, barrier, reaction energy (kJ/mol)
C=C1O[C@H](C)[C@@H](C)[C@@H]1C>>C=C[C@@H](C)[C@H](C)C(C)=O,240,19
C=C1O[C@H](C)[C@@H](C)[C@@H]1C>>C=C[C@@H](C)[C@H](C)C(=C)O,283,71
C=C1O[C@H](C)[C@@H](C)[C@@H]1C>>C#C[C@@H](C)[C@H](C)[C@@H](C)O,361,138
C=C1O[C@H](C)[C@@H](C)[C@@H]1C>>C=C=C(C)[C@H](C)[C@@H](C)O,377,115